Easiest reactions found, calculated (gas phase, electronic energies; relative to separate molecules; products apart, ions in contact; closed-shell steps only; from a machine-learned potential)

Reactions of C=NC([SiH3])(OC(C)(C)O)SC
→ C/N=C(\[SiH3])OC(C)(C)O.C=S: barrier 33.8 ± 0.8 kcal/mol; ΔE 12.6 ± 0.8 kcal/mol
→ C=N[C]OC(C)(C)O.CS[SiH3]: barrier 37.4 ± 0.8 kcal/mol; ΔE 24.3 ± 0.8 kcal/mol
→ C=NC(O)([SiH3])SC.CC(C)=O: barrier 42.0 ± 0.8 kcal/mol; ΔE 5.8 ± 0.8 kcal/mol  (loss of acetone)
→ C=C(C)O.C=NC(O)([SiH3])SC: barrier 47.4 ± 0.8 kcal/mol; ΔE 16.8 ± 0.8 kcal/mol
→ CC(C)=O.CS/C([SiH3])=N/CO: barrier 47.6 ± 0.8 kcal/mol; ΔE -2.5 ± 0.8 kcal/mol  (loss of acetone)
→ C=NC(OC(C)(C)O[SiH3])SC: barrier 49.8 ± 0.8 kcal/mol; ΔE -25.6 ± 0.8 kcal/mol
→ C=NC(=[SiH2])OC(C)(C)O.CS: barrier 62.7 ± 0.8 kcal/mol; ΔE 35.4 ± 0.8 kcal/mol  (loss of methanethiol)
→ C=NC(=[SiH2])SC.CC(C)(O)O: barrier 62.9 ± 0.8 kcal/mol; ΔE 24.4 ± 0.8 kcal/mol
→ C=[N+](C)C([SiH3])([S-])OC(C)(C)O: barrier 63.6 ± 0.8 kcal/mol; ΔE 10.3 ± 0.8 kcal/mol  ([1,3] shift of a group)
→ C.C=NC([SiH3])(OC(C)=O)SC: barrier 82.3 ± 0.8 kcal/mol; ΔE -4.5 ± 0.8 kcal/mol  (loss of methane)


Reactions of FC1=C2CNC(CC1)O2
→ C=CNCC(=O)C(=C)F: barrier 30.1 ± 0.6 kcal/mol; ΔE -15.1 ± 0.6 kcal/mol
→ FC1=C2CCC(NC1)O2: barrier 88.9 ± 0.7 kcal/mol; ΔE -0.8 ± 0.6 kcal/mol


Reactions of C=CC[C@H](O)O[C@H](C)O
→ C=CCC=O.CC=O.O: barrier 41.0 ± 0.4 kcal/mol; ΔE 25.0 ± 0.4 kcal/mol
→ C=CCC=O.CC(O)O: barrier 48.9 ± 0.4 kcal/mol; ΔE 14.3 ± 0.4 kcal/mol
→ C=CC.CC(O)OC=O: barrier 80.2 ± 0.4 kcal/mol; ΔE 0.7 ± 0.4 kcal/mol  (loss of propene)


Reactions of CC(=O)C(CN)SS
→ CC1(O)C(CN)S1=S: barrier 21.8 ± 0.6 kcal/mol; ΔE 20.2 ± 0.6 kcal/mol
→ C=C(O)C(CN)SS: barrier 73.8 ± 0.6 kcal/mol; ΔE 9.3 ± 0.6 kcal/mol  ([1,3] hydrogen shift)
→ C.O=C1NCC1SS: barrier 93.6 ± 0.6 kcal/mol; ΔE 11.2 ± 0.6 kcal/mol  (loss of methane)


Reactions of CC1=C(N(C)F)CC(N)(S)N1
→ C/N=C1\C[C@](N)(S)N[C@@]1(C)F: barrier 8.8 ± 0.8 kcal/mol; ΔE -48.3 ± 0.8 kcal/mol  ([1,3] shift of a group)
→ CC1=C(N(C)F)CC(N)=[NH+]1.[SH-]: barrier 27.6 ± 0.8 kcal/mol; ΔE 7.6 ± 0.8 kcal/mol  (dissociation)
→ CC1=C(N(C)F)CC(N)([S-])[NH2+]1: barrier 29.7 ± 0.8 kcal/mol; ΔE 20.7 ± 0.8 kcal/mol  ([1,3] hydrogen shift)
→ CC1=C(N(C)F)CC(=N)N1.S: barrier 31.0 ± 0.8 kcal/mol; ΔE 7.2 ± 0.8 kcal/mol  (loss of hydrogen sulfide)
→ CC1=[NH+][C@](N)([S-])C[C@H]1N(C)F: barrier 31.2 ± 0.8 kcal/mol; ΔE 11.5 ± 0.8 kcal/mol  ([1,4] hydrogen shift)


Reactions of CCC(=C=CN)C(CC)CC
→ CC[C@H]1CC[C@]1(/C=C/N)CC: barrier 57.1 ± 2.1 kcal/mol; ΔE -7.2 ± 0.8 kcal/mol


Reactions of CSC1(C)CCOOC1
→ CSC(C)(C=O)CCO: barrier 41.1 ± 2.1 kcal/mol; ΔE -52.6 ± 0.6 kcal/mol
→ C=C1CCOOC1.CS: barrier 75.6 ± 2.1 kcal/mol; ΔE 24.6 ± 0.7 kcal/mol  (loss of methanethiol)
→ C=CC(C)(C[OH+][O-])SC: barrier 77.1 ± 0.6 kcal/mol; ΔE 58.1 ± 0.7 kcal/mol


Reactions of C=CCC(=C)C.CP(N)CF
→ C=C(C)CCCNP(C)CF: barrier 65.6 ± 0.8 kcal/mol; ΔE -14.0 ± 0.8 kcal/mol  (addition)
→ C=CCC(C)(C)NP(C)CF: barrier 77.5 ± 0.8 kcal/mol; ΔE -17.6 ± 0.8 kcal/mol
→ C=CCC(C)CCP(N)CF: barrier 95.5 ± 0.8 kcal/mol; ΔE -18.9 ± 0.8 kcal/mol  (addition)